Isomers, calculated energies in kJ/mol (gas phase, electronic energies; best shapes found; from a machine-learned potential, ±3 kJ/mol)

NC1NCC(=S)SCO1  0
NC1N=C(S)CSCO1  9
N[C@H]1OCS[C@@]2(S)CN12  86
N=COCSC1(S)CN1  110
NC(OCS)N1CC1=S  131
[CH2-][N+]1=C(S)SCOC1N  170

COC(=O)CC(=S)OCc1ccc(Cl)cc1  0
COC(=O)/C=C1\OC[C@H]2C=CC(Cl)=C[C@@H]2S1  134
COC1C=C(OCc2ccc(Cl)cc2)SO1  184